Calculated barriers (electronic energies, gas phase; relative to separate molecules; closed-shell steps only; machine-learned potential)

**CC1(F)CCON1N**
1. CC(F)(CCO)N=N; activation energy 41.3 ± 0.6 kcal/mol
2. CC(F)CCON=N; activation energy 76.3 ± 2.1 kcal/mol
3. C[C@]1(F)[C@@H](CO)N1N; activation energy 79.6 ± 0.6 kcal/mol

---

**N=C(C=O)CCl.N=CC(F)(Cl)Br**
1. N[C@](C=O)(CCl)/N=C\[C@@](F)(Cl)Br; activation energy 39.5 ± 0.9 kcal/mol

---

**CN1CN(Cl)N(C)CS1**
1. CN1C=N[NH+](C)CS1.[Cl-]; activation energy 69.3 ± 0.6 kcal/mol
2. CN1CNN(CCl)CS1; activation energy 70.7 ± 0.6 kcal/mol

---

**CCC(Br)Br.COB1C=C1C**
1. C/C=C/B(OC)C(Br)(Br)CC; activation energy 49.5 ± 0.8 kcal/mol
2. C/C=C/B(CCC(Br)Br)OC; activation energy 50.8 ± 0.8 kcal/mol
3. C=C(C)B(OC)C(Br)(Br)CC; activation energy 52.2 ± 0.8 kcal/mol
4. COB=C(C)CC(C)C(Br)Br; activation energy 66.0 ± 0.9 kcal/mol
5. CCC(Br)(Br)C(C)C=BOC; activation energy 69.1 ± 2.2 kcal/mol
6. CCC(Br)(Br)C/C(C)=B/OC; activation energy 69.5 ± 2.1 kcal/mol
7. COB=CC(C)CCC(Br)Br; activation energy 70.3 ± 0.8 kcal/mol

---

**C#C/C(=C\C)CCCl**
1. C=C=C(C=C)CCCl; activation energy 50.0 ± 0.6 kcal/mol
2. C=C=C=CC.C=CCl; activation energy 64.5 ± 0.6 kcal/mol

---

**CC/C(=N\OO)OC**
1. C/C=C(\N=O)OC.O; activation energy 31.6 ± 2.1 kcal/mol
2. CC/C(=[NH+]\O[O-])OC; activation energy 41.4 ± 0.6 kcal/mol